Easiest reactions found, calculated (gas phase, electronic energies; products apart; from a machine-learned potential, ±0.6 kcal/mol)

reactant: CC1CCC=C(Br)O1
product: C=CC.C=CC(=O)Br
barrier: 44.6 kcal/mol
reaction energy: 21.6 kcal/mol

reactant: CC1CCC=C(Br)O1
product: C=CCCCC(=O)Br
barrier: 46.1 kcal/mol
reaction energy: -2.3 kcal/mol

reactant: CC1CCC=C(Br)O1
product: C/C=C/CCC(=O)Br
barrier: 61.2 kcal/mol
reaction energy: -4.9 kcal/mol

reactant: CC1CCC=C(Br)O1
product: C/C=C\CCC(=O)Br
barrier: 63.2 kcal/mol
reaction energy: -3.9 kcal/mol

reactant: CC1CCC=C(Br)O1
product: C=CCC/C=C(\O)Br
barrier: 63.6 kcal/mol
reaction energy: 17.4 kcal/mol

reactant: CC1CCC=C(Br)O1
product: C/C=C/C/C=C(\O)Br
barrier: 68.4 kcal/mol
reaction energy: 14.9 kcal/mol

* * *

reactant: C=C1C[C@H](C)[C@@H](C#N)O1
product: CC1C=C=NCC(=O)C1
barrier: 53.5 kcal/mol
reaction energy: 23.7 kcal/mol

reactant: C=C1C[C@H](C)[C@@H](C#N)O1
product: CC1=[O+][C-](C#N)C(C)C1
barrier: 79.3 kcal/mol
reaction energy: 38.1 kcal/mol

reactant: C=C1C[C@H](C)[C@@H](C#N)O1
product: C=CCC(=C)OC=C=N
barrier: 83.4 kcal/mol
reaction energy: 51.7 kcal/mol

reactant: C=C1C[C@H](C)[C@@H](C#N)O1
product: C=C(C#N)CC(C)C=O
barrier: 90.8 kcal/mol
reaction energy: 0.5 kcal/mol